Calculated reactions, lowest barriers found (electronic energies, gas phase; reactants and products apart; closed-shell steps only)

reactant: CS/C=C(/C)C=O
product: CO/C=C(/C)C=S
reaction energy: 14 ± 1 kcal/mol
barrier: 69 ± 1 kcal/mol

reactant: CS/C=C(/C)C=O
product: C.CC(=C=O)C=S
reaction energy: 13 ± 1 kcal/mol
barrier: 74 ± 1 kcal/mol

reactant: CS/C=C(/C)C=O
product: CC1=COCSC1
reaction energy: 1 ± 1 kcal/mol
barrier: 79 ± 2 kcal/mol

---

reactant: C#COC(C)Br
product: C=C=O.C=CBr
reaction energy: -13 ± 1 kcal/mol
barrier: 36 ± 1 kcal/mol

reactant: C#COC(C)Br
product: Br.C#COC=C
reaction energy: 22 ± 1 kcal/mol
barrier: 51 ± 1 kcal/mol

reactant: C#COC(C)Br
product: C#COCCBr
reaction energy: 2 ± 1 kcal/mol
barrier: 77 ± 1 kcal/mol

---

reactant: C=CNC(C)=O.c1ccncc1
product: CC(=O)N[C@@H]1C[C@@H]2C=C[C@H]1N=C2
reaction energy: -3 ± 1 kcal/mol
barrier: 32 ± 1 kcal/mol

reactant: C=CNC(C)=O.c1ccncc1
product: CC(=O)/N=C/CC1C=CC=CN1
reaction energy: 14 ± 1 kcal/mol
barrier: 36 ± 1 kcal/mol

reactant: C=CNC(C)=O.c1ccncc1
product: CC(=O)NCCC1C=CC=C=N1
reaction energy: 49 ± 1 kcal/mol
barrier: 96 ± 1 kcal/mol

---

reactant: C=CC#CC.c1c[nH]cn1
product: CC#C[C@@H]1C[C@H]2C=N[C@@H]1N2
reaction energy: -4 ± 1 kcal/mol
barrier: 26 ± 1 kcal/mol

reactant: C=CC#CC.c1c[nH]cn1
product: CC1=C=CC[C@@H]2N=CN[C@H]12
reaction energy: 2 ± 1 kcal/mol
barrier: 39 ± 1 kcal/mol

reactant: C=CC#CC.c1c[nH]cn1
product: CC1=C=CC[C@@H]2NC=N[C@H]12
reaction energy: 2 ± 1 kcal/mol
barrier: 40 ± 1 kcal/mol

reactant: C=CC#CC.c1c[nH]cn1
product: CC1=C=CCN2C=CNC12
reaction energy: 22 ± 1 kcal/mol
barrier: 41 ± 1 kcal/mol

reactant: C=CC#CC.c1c[nH]cn1
product: CC=C=CCc1ncc[nH]1
reaction energy: -25 ± 1 kcal/mol
barrier: 55 ± 1 kcal/mol

reactant: C=CC#CC.c1c[nH]cn1
product: CC=C=C(C)c1c[nH]cn1
reaction energy: -27 ± 1 kcal/mol
barrier: 56 ± 1 kcal/mol

reactant: C=CC#CC.c1c[nH]cn1
product: CC=C=CCc1c[nH]cn1
reaction energy: -23 ± 1 kcal/mol
barrier: 57 ± 1 kcal/mol

reactant: C=CC#CC.c1c[nH]cn1
product: CC=C=C(C)n1ccnc1
reaction energy: -20 ± 1 kcal/mol
barrier: 59 ± 1 kcal/mol

reactant: C=CC#CC.c1c[nH]cn1
product: CC=C=CCn1ccnc1
reaction energy: -17 ± 1 kcal/mol
barrier: 60 ± 1 kcal/mol